[3,3] sigmatropic shift: 6 computed examples (gas phase, no zero-point energy; closed-shell steps only; from a machine-learned potential)

barrier, reaction energy in kcal/mol
C#CNC(C)(C)C(C)=S>>CC(C)=C(C)SC=C=N  24.3 ± 0.6  -13.0 ± 0.7
CCNC#COC(C)C(=N)N>>C/C=C(\N)NC(=C=O)NCC  24.4 ± 0.8  -19.1 ± 0.8
C#C[C@H]1OC2=CNN2[C@H](C)O1>>C[C@@H]1OC=C=C[C@H]2NN1C2=O  25.6 ± 0.8  -21.6 ± 0.8
C=C=C(C/N=C\C)C(C)C>>C=NC(C)CC#CC(C)C  33.7 ± 0.7  -2.3 ± 0.7
C=NOCC(=C)CCS>>C=C(CCS)CCN=O  39.8 ± 0.6  +4.0 ± 0.6
C=C(O)C1=NCNC1=C>>C=NC1(C(=C)O)CC1=N  67.6 ± 2.1  +46.6 ± 0.6